Retro-[4+2] cycloaddition, calculated (electronic energies, gas phase; products apart; closed-shell steps only)

reaction energy in kJ/mol
CC1=COCON1 → C=O.CC(=N)C=O: -86 ± 2
CC12C(N)=C1CCN2P → C=C1C(C)=C1N.C=NP: +111 ± 3
O[C@@H](Cl)C1=C=NCC[C@@H]1S → C=CS.C=NC#CC(O)Cl: +131 ± 3
OC1CN=CSC1 → C=CO.C=NC=S: +178 ± 2
CC1CCC=C=C1O → C=CC.C=CC#CO: +131 ± 1
C=CC1CCC=NC1 → C=CC=C.C=CN=C: +176 ± 2